Isomers, calculated energies in kJ/mol (gas phase, no zero-point energy; best shapes found; ±2 kJ/mol)

| isomer | energy |
|---|---|
| CC1=C(Cl)CCO1 | 0 |
| C=C1OCCC1Cl | 4 |
| ClC1=CCOCC1 | 11 |
| OCCC#CCCl | 115 |
| C=C=C(Cl)CCO | 116 |